Calculated reactions and barriers (gas phase, no zero-point energy; products apart; from a machine-learned potential, ±0.7 kcal/mol)

CC(=O)C(C)(N)S[O:1][CH2:2][OH:3]>>CC(=O)C(C)(N)S[OH:1].[CH2:2]=[O:3]
broken O1–C2, O3–H4; formed O1–H4
activation energy 54.7 kcal/mol; energy change 20.1 kcal/mol

CC(N)(SOCO)C([CH3:1])=[O:2]>>CC(N)(SOCO)C(=[CH2:1])[OH:2]
broken C1–H3; formed O2–H3
activation energy 75.0 kcal/mol; energy change 14.4 kcal/mol

C[C:1](=O)[C:2](C)(N)S[O:3][CH2:4][OH:5]>>C[C:2](N)=S=[O:3].C[CH:1]=O.[CH2:4]=[O:5]
broken C1–C2, O3–C4, O5–H6; formed C1–H6
activation energy 81.5 kcal/mol; energy change 43.2 kcal/mol